Calculated reactions and barriers (electronic energies, gas phase; products apart; closed-shell steps only)

reactant: O=[N+:3]([O:2][CH2:1]c1ccc(C(F)(F)F)cc1)[O-:4]
product: FC(F)(F)c1ccc([CH:1]=[O:2])cc1.O=[N:3][OH:4]
bonds: broken C1-H5, O2-N3; formed O4-H5
barrier: 42.6 ± 1.1 kcal/mol
reaction energy: -21.4 ± 1.1 kcal/mol

reactant: O=[N+]([O:2][CH2:1]c1ccc(C(F)(F)F)c[cH:4]1)[O-:3]
product: [O-][N+](=[O:2])[O:3][CH:4]1C=C(C(F)(F)F)C=CC1=[CH2:1]
bonds: broken C1-O2; formed O3-C4
barrier: 51.4 ± 1.1 kcal/mol
reaction energy: 30.1 ± 1.1 kcal/mol

reactant: O=[N+:3]([O-])[O:2][CH2:1][c:4]1ccc(C(F)(F)F)cc1
product: O=[N+:3]([O-])[c:4]1ccc(C(F)(F)F)cc1.[CH2:1]=[O:2]
bonds: broken C1-C4, O2-N3; formed N3-C4
barrier: 69.0 ± 2.3 kcal/mol
reaction energy: -4.3 ± 1.1 kcal/mol